Calculated barriers (electronic energies, gas phase; relative to separate molecules; closed-shell steps only; machine-learned potential)

reactant: C=C[CH:1](Br)[O:2][CH2:3]/C=[CH:4]/SC
product: C=C[C:1](Br)=[O:2].CS[CH2:4]C=[CH2:3]
bonds: broken C1-H5, O2-C3; formed C4-H5
barrier: 164 ± 3 kJ/mol

reactant: CS/[CH:4]=C/[CH2:3]OC(Br)[CH:2]=[CH2:1]
product: CS[C@@H:4]1C=[CH:3]O[C@H](Br)[CH2:2][CH2:1]1
bonds: broken C3-H5; formed C1-C4, C2-H5
barrier: 199 ± 3 kJ/mol

reactant: CS/C=C/[CH2:4][O:3][CH:2](Br)C=[CH2:1]
product: Br/[CH:2]=C/[CH3:1].CS/C=C/[CH:4]=[O:3]
bonds: broken C2-O3, C4-H5; formed C1-H5
barrier: 202 ± 3 kJ/mol

reactant: CS/[CH:4]=[CH:3]/CO[CH:2](Br)C=[CH2:1]
product: CS[CH:4]1[CH2:1]C=[C:2](Br)OC[CH2:3]1
bonds: broken C2-H5; formed C1-C4, C3-H5
barrier: 206 ± 3 kJ/mol

reactant: C=[CH:1][CH:2](OC/C=C/SC)[Br:3]
product: C=[C:1]=[CH:2]OC/C=C/SC.[BrH:3]
bonds: broken C1-H4, C2-Br3; formed Br3-H4
barrier: 207 ± 3 kJ/mol

reactant: S/[N:2]=C(\Cl)[NH2:1].SC1=C([C:4]#[N:3])C1
product: SC1=C([C:4]([N:2](S)C(Cl)=[NH:1])=[NH:3])C1
bonds: broken N1-H5; formed N2-C4, H5-N3
barrier: 157 ± 3 kJ/mol

reactant: C(=[CH2:1])[CH2:2][O:3][CH2:4]/C=C/C1CO1
product: C(=C\[CH:4]=[O:3])/C1CO1.C([CH3:1])=[CH2:2]
bonds: broken C2-O3, C4-H5; formed C1-H5
barrier: 192 ± 2 kJ/mol

reactant: C=CCOC/[CH:1]=C/[CH:2]1[CH2:3][O:4]1
product: C=CCOC[CH2:1]/C=[CH:2]\[CH:3]=[O:4]
bonds: broken C2-O4, C3-H5; formed C1-H5
barrier: 231 ± 9 kJ/mol

reactant: C/C(=C/N[SH:2])[SiH3:1]
product: CC1=CN[S:2][SiH2:1]1.[H:3][H:4]
bonds: broken Si1-H3, S2-H4; formed Si1-S2, H3-H4
barrier: 200 ± 2 kJ/mol

reactant: C/C(=C/[NH:2][SH:3])[SiH3:1]
product: CC(C=[NH:2])=[SiH2:1].[SH2:3]
bonds: broken Si1-H4, N2-S3; formed S3-H4
barrier: 219 ± 9 kJ/mol

reactant: C/[C:1]([SiH3])=C/[NH:2]S
product: C[CH:1]([SiH3])/C=[N:2]/S
bonds: broken N2-H3; formed C1-H3
barrier: 233 ± 2 kJ/mol

reactant: C/C(=C/[NH:2]S)[SiH3:1]
product: CC(/C=[N:2]/S)=[SiH2:1].[H:3][H:4]
bonds: broken Si1-H3, N2-H4; formed H3-H4
barrier: 241 ± 2 kJ/mol

reactant: C[CH2:3]C([SiH3])=[NH:4].N1=N[C:2](=[O:1])P1
product: C/[CH:3]=C(/[SiH3])[NH:4][C:2]1([OH:1])N=NP1
bonds: broken C3-H5; formed O1-H5, C2-N4
barrier: 85 ± 3 kJ/mol

reactant: C=C(N)C(C)([CH2:1]N)[NH:2]C
product: C=C(N)C(C)([CH-:1]N)[NH2+:2]C
bonds: broken C1-H3; formed N2-H3
barrier: 280 ± 3 kJ/mol

reactant: C=[C:1](N)[C:2](C)(CN)[NH:3]C
product: C/[C:2](CN)=[N:3]/C.C=[CH:1]N
bonds: broken C1-C2, N3-H4; formed C1-H4
barrier: 424 ± 3 kJ/mol

reactant: C=[C:1]([NH2:2])[C:3](C)(CN)NC
product: C=[C:1]=[NH:2].CN[CH:3](C)CN
bonds: broken C1-C3, N2-H4; formed C3-H4
barrier: 472 ± 3 kJ/mol